Computed reactions, easiest found (gas phase, electronic energies; products apart; from a machine-learned potential, ±2 kJ/mol)

From C=C(Cl)/C(=C/C)NOC

| product | barrier (kJ/mol) | reaction energy (kJ/mol) |
|---|---|---|
| C=C(Cl)C(=N)CC.C=O | 120 | -122 |

From C=C1CC2=CN2O1

| product | barrier (kJ/mol) | reaction energy (kJ/mol) |
|---|---|---|
| C=C1C=N1.C=C=O | 6 | -116 |